Addition, calculated barrier and reaction energy (electronic energies, gas phase; relative to the pair in contact)

barrier, reaction energy in kJ/mol
C=C(C)C1=CC(=O)OC1=O.CC(=O)[O-] → C=C(C)C1=C([O-])OC(=O)C1OC(C)=O: 14 ± 2, -11 ± 2
CC(=O)[O-].O=C1C=CC(=O)O1 → CC(=O)OC1C=C([O-])OC1=O: 21 ± 2, 9 ± 2
C=C[O-].CC(C)(C)C1=CC(=O)OC1=O → C=COC1(C(C)(C)C)C=C([O-])OC1=O: 25 ± 2, -9 ± 2
N#CCC1=CC(=O)OC1=O.[N-]=[N+]=[N-] → N#CCC1=C([O-])OC(=O)C1N=[N+]=[N-]: 29 ± 4, 19 ± 4
CC(=O)[O-].O=C1C=C(C(F)F)C(=O)O1 → CC(=O)OC1(C(F)F)C=C([O-])OC1=O: 34 ± 4, 19 ± 4
CC(=O)[O-].O=C1C=C(c2ccncc2)C(=O)O1 → CC(=O)OC1(c2ccncc2)C=C([O-])OC1=O: 37 ± 5, 6 ± 5